Substituent effects on [R]CC(=O)SC with phosphine, calculated (electronic energies, gas phase; reactants and products apart; closed-shell steps only; lowest routes found; ±0.6 kcal/mol)

R = isopropyl: CSC(=O)CC(C)C.P → CC(C)CC=O.CSP

| R | barrier (kcal/mol) | reaction energy (kcal/mol) |
|---|---|---|
| H | 63.3 | 2.5 |
| isopropyl | 64.1 | 3.2 |
| oxiranyl | 62.9 | 2.7 |
| 2-hydroxyethyl | 63.8 | 2.4 |
| cyclobutyl | 63.2 | 2.8 |
| trifluoromethyl | 62.5 | 1.6 |
| ethyl | 62.6 | 2.8 |
| acetoxy | 62.8 | 2.6 |
| cyanomethyl | 63.3 | 2.2 |
| fluoromethyl | 62.4 | 2.7 |
| methoxy | 62.9 | 3.1 |
| trifluoromethoxy | 63.4 | 2.4 |